Isomers, calculated energies in kcal/mol (electronic energies, gas phase; best shapes found; ±0.7 kcal/mol)

isomer,energy
N=C1CCC2CCC2=C1Cl,0
CCC1CC/C1=C(\Cl)C#N,5
CCC(=C=C(Cl)C#N)CC,14
C=C1CC/C1=C(\Cl)C(C)=N,18
C/C=C1/CC/C1=C(\Cl)C=N,19
C=C(CC)C(=C)C(Cl)=C=N,27
N=C/C(Cl)=C1/CCC12CC2,27
CCC1=C(C(Cl)=C=N)CC1,32
CCC1=C(C2(Cl)C=N2)CC1,46
CCC1=CC/C1=C(\Cl)[C]N,46

isomer,energy
C#C[SiH2]C1(C)N=N1,0
C#C[Si@@H]1N2N[C@@]21C,14
C#C[Si@@H]1N2N[C@]21C,14
CC1=NN1C=C=[SiH2],41